Calculated reactions (electronic energies, gas phase; relative to separate molecules; closed-shell steps only; machine-learned potential)

# CC(C)c1cc(OC(F)(F)F)[nH]n1

| product | barrier (kcal/mol) |
|---|---|
| CC(C)c1cc(OC(F)(F)F)n[nH]1 | 48.5 ± 0.9 |
| CC(C)C1=CC(OC(F)(F)F)N=N1 | 57.8 ± 0.9 |
| CC(C)N=C=CC(=N)OC(F)(F)F | 77.4 ± 0.9 |

# FC(F)(F)c1cc(C2CCC2)n[nH]1

| product | barrier (kcal/mol) |
|---|---|
| FC(F)(F)c1cc(C2CCC2)[nH]n1 | 50.5 ± 0.9 |
| FC(F)(F)C1C=C(C2CCC2)N=N1 | 56.2 ± 0.9 |
| CC/C=C/c1cc(C(F)(F)F)[nH]n1 | 71.5 ± 2.2 |
| C=C(CC)c1cc(C(F)(F)F)[nH]n1 | 80.4 ± 2.2 |
| C=C(NN=C=C1CCC1)C(F)(F)F | 134.5 ± 1.0 |

# CCC(C)SP

| product | barrier (kcal/mol) |
|---|---|
| C=CCC.PS | 67.9 ± 0.4 |
| CC(S)CCP | 87.6 ± 0.4 |
| CC(C)CSP | 88.7 ± 0.4 |
| CC1CCPS1.[H][H] | 97.7 ± 0.4 |

# C=C(C)OF.O/C=C1/CN1

| product | barrier (kcal/mol) |
|---|---|
| CC(=O)CC(O)C1=NC1.F | -1.1 ± 0.7 |

# C=C(C(C)N)C(C)(C)C

| product | barrier (kcal/mol) |
|---|---|
| CC(C)(C)C(C)(C)C=N | 76.0 ± 0.6 |
| C=CC(C)(C)C.CC=N | 78.0 ± 2.1 |
| C#CC(C)N.CC(C)C | 110.8 ± 2.1 |

# CCOC(O)(CN)C(N)=O

| product | barrier (kcal/mol) |
|---|---|
| CCOC(O)(CN)C(=N)O | 53.7 ± 0.7 |
| CCO.N/C=C(\O)C(N)=O | 68.7 ± 0.7 |
| C=C.NCC(O)(O)C(N)=O | 75.0 ± 0.7 |
| CCOC(=O)C(N)=O.CN | 85.5 ± 0.7 |

# CC(C)c1cc(N)[nH]n1

| product | barrier (kcal/mol) |
|---|---|
| CC(C)c1cc(N)n[nH]1 | 46.0 ± 0.6 |
| CC(C)C1=CC(N)N=N1 | 55.2 ± 0.7 |
| CC(C)c1cc([NH3+])n[n-]1 | 56.9 ± 0.6 |
| CC(C)C1=N[NH2+]C([NH-])=C1 | 73.4 ± 0.6 |
| CC(C)C1=NNC(=N)C1 | 80.9 ± 0.6 |
| CC(C)=C1C=C(N)NN1 | 85.1 ± 0.6 |

# CC1=CO[C@@](F)(N=O)[C@@H]1C

| product | barrier (kcal/mol) |
|---|---|
| C[C@H]1C(F)=NO[C@@]1(C)C=O | 34.2 ± 2.1 |
| C=C/C(C)=C\O/C(F)=N/O | 54.1 ± 0.7 |

# CC1=CC(NO)N(C)CC1

| product | barrier (kcal/mol) |
|---|---|
| CC1C=CN(C)CC1.N=O | 53.2 ± 0.7 |
| CNCC/C(C)=C\C=N/O | 54.4 ± 0.7 |
| CC1=CC(=N)N(C)CC1.O | 60.0 ± 0.7 |
| CNCC/C(C)=C\C=N\O | 63.8 ± 0.7 |
| CN1CC[C@@]2(C)C[C@@H]1NO2 | 73.5 ± 0.7 |
| C[C@@H]1CCN(C)[C@H]2NO[C@@H]12 | 75.5 ± 0.7 |

# CC(=O)O/C(C)=C(\N)Cl

| product | barrier (kcal/mol) |
|---|---|
| CC(=O)OC(C)=C=N.Cl | 46.0 ± 0.6 |

# C=C(C)c1cc(NC(C)=O)n[nH]1

| product | barrier (kcal/mol) |
|---|---|
| C=C(C)c1cc(/N=C(\C)O)n[nH]1 | 46.8 ± 0.8 |
| CC(=O)NC1=CC(=C(C)C)N=N1 | 54.4 ± 0.8 |
| C.C=C(C)c1cc(N=C=O)n[nH]1 | 86.7 ± 0.8 |

# CN(C)N(C)[SiH](C)O

| product | barrier (kcal/mol) |
|---|---|
| CN([NH+](C)C)[Si-](C)O | 55.9 ± 0.6 |
| C=N[SiH](C)O.CNC | 64.5 ± 0.6 |
| C.CN(C)N(C)[SiH]=O | 65.4 ± 0.6 |
| CN(C)[SiH](O)N(C)C | 66.2 ± 0.6 |
| C=NC.CN[SiH](C)O | 71.8 ± 0.6 |
| CN1C[Si](C)(O)N1C.[H][H] | 83.0 ± 0.6 |